Loss of water, calculated (gas phase, no zero-point energy; closed-shell steps only; machine-learned potential)

(barrier; kcal/mol)
C=CC/C=C/CO | C=C/C=C/C=C.O | 80.4 ± 0.3
CO[C@H]1CCN[C@]1(C)O | COC1CCN=C1C.O | 49.6 ± 0.6
O/C=C\CO | C=CC=O.O | 31.4 ± 0.2
OC/C=C\C(F)F | C=C=CC(F)F.O | 76.2 ± 0.5
CCC(C)(O)C(=S)N(C)NC | C/C=C(\C)C(=S)N(C)NC.O | 77.7 ± 0.8
CC#C/C=C/CO | C=C=CC#CC.O | 81.5 ± 0.3
CNC(O)N=C1CC1 | C/N=C\N=C1CC1.O | 50.5 ± 0.6
O=C(O)CB(O)O | O.O=C=CB(O)O | 73.0 ± 0.5
C/C(F)=C(\F)C(=N)O | C=C(F)C(F)=C=N.O | 100.9 ± 0.6
CC1CSN1O | CC1=NSC1.O | 48.1 ± 0.4